Calculated reaction energies (electronic energies, gas phase; relative to separate molecules; closed-shell steps only; ±0.7 kcal/mol)

Reactions of C=CC(C)(N)C(CC)CC
* CCC(CC)[C@@]1(C)N[C@@H]1C, ΔE = 1.9 kcal/mol


Reactions of C/N=C/CCO.[CH2-][S+](C)C
* [CH2-][S+](C)CC(CCO)NC, ΔE = -11.2 kcal/mol  (addition)
* [CH2-][S+](C)CN(C)CCCO, ΔE = -4.1 kcal/mol  (addition)


Reactions of CO[C@@H]1CC[C@@H](N=O)S[C@H]1C
* CO[C@@H]1CCC=[N+]([O-])S[C@H]1C, ΔE = 8.4 kcal/mol  ([1,2] shift of a group)
* CCC(CCC(=S)N=O)OC, ΔE = 17.5 kcal/mol